Calculated barriers (gas phase, electronic energies; relative to separate molecules)

C=C/C=C/C.S

| product | barrier (kcal/mol) | kind |
|---|---|---|
| C/C=C\C(C)S | 33.1 ± 0.4 | addition |
| CC/C=C\CS | 37.3 ± 0.4 | addition |
| C/C=C/C(C)S | 42.6 ± 2.0 | addition |
| C=CC(S)CC | 44.9 ± 2.1 | addition |
| C=CCC(C)S | 50.1 ± 0.4 | addition |
| CC/C=C/CS | 51.2 ± 0.4 | addition |
| C/C=C/CCS | 52.7 ± 0.5 | addition |

---

C=C/C=C/OC(F)(F)F.CBC

| product | barrier (kcal/mol) | kind |
|---|---|---|
| CB(C)CC/C=C/OC(F)(F)F | 4.5 ± 0.9 | addition |
| CB(C)C(C)/C=C/OC(F)(F)F | 4.7 ± 0.8 | addition |
| C=C/C=C/OB(C)C.FC(F)F | 71.9 ± 0.9 |  |

---

C=C/C=C/CC(=O)O.CS

| product | barrier (kcal/mol) | kind |
|---|---|---|
| C=C/C=C/CC(O)(O)SC | 41.4 ± 0.7 | addition |
| C=CCC(CC(=O)O)SC | 50.3 ± 0.7 | addition |

---

C=C/C=C/c1ccc(F)cc1.O=[N+]([O-])O

| product | barrier (kcal/mol) | kind |
|---|---|---|
| C=C[C@H]1ON(O)O[C@@H]1c1ccc(F)cc1 | 32.5 ± 1.1 | [3+2] cycloaddition |